Calculated reactions, lowest barriers found (electronic energies, gas phase; relative to separate molecules; products apart, ions in contact; machine-learned potential, ±0.7 kcal/mol)

Start: C/N=C\C=O.CN=[N+]=[N-]
- CN1N=NN(C)C1C=O: barrier 18 kcal/mol, energy change -20 kcal/mol
- C/N=C\C1ON=NN1C: barrier 19 kcal/mol, energy change 2 kcal/mol
- CN1N=NC(C=O)N1C: barrier 23 kcal/mol, energy change -8 kcal/mol
- C/N=C\C1N=NN(C)O1: barrier 28 kcal/mol, energy change 11 kcal/mol
Start: C=NC[SiH3].CCO
- C=NC[SiH2]OCC.[H][H]: barrier 34 kcal/mol, energy change -19 kcal/mol
- CCOCNC[SiH3]: barrier 43 kcal/mol, energy change -14 kcal/mol
- C=NC[SiH2]C(C)O.[H][H]: barrier 79 kcal/mol, energy change 5 kcal/mol
Start: N[C@H](Br)CN1CO[C@H](F)C1
- [Br-].[NH2+]=CCN1COC(F)C1: barrier 30 kcal/mol, energy change 12 kcal/mol
- F.[CH]N(CC=O)CC(N)Br: barrier 50 kcal/mol, energy change 55 kcal/mol
- F.NC(Br)CN1C=COC1: barrier 59 kcal/mol, energy change 21 kcal/mol
- N[C]C[NH+]1COC(F)C1.[Br-]: barrier 67 kcal/mol, energy change 37 kcal/mol
- NC(Br)CN(/C=C\F)CO: barrier 100 kcal/mol, energy change 13 kcal/mol
- CN1COC(F)C1.N=CBr: barrier 107 kcal/mol, energy change 24 kcal/mol
Start: OSC1=CC1.S=C=NC=S
- OS[C@]12C[C@H]1C(=S)N=CS2: barrier 12 kcal/mol, energy change -53 kcal/mol
- OS[C@H]1C[C@@H]1C(=S)N=C=S: barrier 19 kcal/mol, energy change -55 kcal/mol
- OSC1(SCN=C=S)C=C1: barrier 20 kcal/mol, energy change -19 kcal/mol